Isomers by computed energy, kcal/mol (gas phase, electronic energies; best shapes found)

NC(=O)CS < NC(S)C=O < N=CC(O)S < NC(O)C=S < N[C@@H]1O[C@H]1S
0.0, 21.5 ± 0.3, 25.8 ± 0.3, 26.5 ± 0.3, 39.7 ± 0.3

O[C@@H]1N[C@@H]1Cl < O[C]NCCl < O/C=[NH+]\[CH-]Cl
0.0, 10.6 ± 0.3, 27.6 ± 0.3

C/C=C\C(=O)C1CC1 < C=CC(=O)CC1CC1 < C=CC(C=O)C1CC1 < C=C[C@@H]1O[C@H]1C1CC1 < C=C=CC(O)C1CC1 < C=CC(O)C=C1CC1 < C=C[CH-]/[O+]=C\C1CC1
0.0, 4.6 ± 0.3, 11.4 ± 0.3, 28.0 ± 0.3, 30.4 ± 0.3, 31.2 ± 0.3, 64.1 ± 0.3

O=C(O)CCC(=O)F < O=C(O)/C=C/C(O)F < O=C(O)/C=C\C(O)F < O=C(O)C[C@@H]1O[C@@H]1F
0.0, 23.6 ± 0.6, 25.4 ± 0.6, 38.0 ± 0.6

CPC#CC(C)CCCSC < CP=C=CC(C)CCCSC < CSCCCC(C)C1=C=[PH]1C
0.0, 0.5 ± 0.8, 39.2 ± 0.8

CC#C/P=C(/C)N < CC#CPC(C)=N < C=C(N)PC#CC < C=C(N)P1C=C1C < C=C([NH3+])P=C=[C-]C
0.0, 7.5 ± 0.5, 10.8 ± 0.5, 11.9 ± 0.5, 45.7 ± 0.5